Loss of acetaldehyde, calculated reaction energy (gas phase, no zero-point energy; products apart; closed-shell steps only; machine-learned potential, ±2 kJ/mol)

(reaction energy; kJ/mol)
CC=C=C(SC)C(C)O | CC=O.CCC#CSC | 70
C#CC(=C=CS)C(C)O | C=C=C=C=CS.CC=O | 73
C/C=N/C(=S)OCC | CC=O.CCN=C=S | 19
COC1(N)OCCO1 | CC=O.COC(N)=O | -50
CC(=O)C(C)/C=C(/C)O | C/C=C\C(C)=O.CC=O | 96
C=C(NN)C(=C)C(C)O | C=CC(=C)NN.CC=O | 59